Computed reactions and their energies (gas phase, no zero-point energy; from a machine-learned potential, ±0.6 kcal/mol)

From C=C(N)N(O)C(N)=C=O
1. CC1(N)C(=O)C(=N)N1O; reaction energy -17.9 kcal/mol
2. C=C1NC(=O)C(N)N1O; reaction energy -41.5 kcal/mol